Computed activation energies (gas phase, no zero-point energy; from a machine-learned potential, ±0.5 kcal/mol)

reactant: NCC(=O)CC(=O)S
product: NCC(=O)CC(O)=S
barrier: 32 kcal/mol

reactant: NCC(=O)CC(=O)S
product: O=C1CNC(O)(S)C1
barrier: 39 kcal/mol

reactant: NCC(=O)CC(=O)S
product: NC/C(O)=C\C(=O)S
barrier: 60 kcal/mol

reactant: NCC(=O)CC(=O)S
product: C=C(O)S.NC=C=O
barrier: 61 kcal/mol

reactant: NCC(=O)CC(=O)S
product: NC/C(O)=C/C(=O)S
barrier: 61 kcal/mol

reactant: NCC(=O)CC(=O)S
product: CC(=O)CN.O=C=S
barrier: 71 kcal/mol


reactant: COC(=O)C(=O)CC=O
product: COC1(O)OC=CC1=O
barrier: 43 kcal/mol

reactant: COC(=O)C(=O)CC=O
product: COC(=O)C(=O)/C=C/O
barrier: 60 kcal/mol

reactant: COC(=O)C(=O)CC=O
product: COC(=O)/C(O)=C\C=O
barrier: 64 kcal/mol

reactant: COC(=O)C(=O)CC=O
product: C=C=O.COC(=O)C=O
barrier: 68 kcal/mol

reactant: COC(=O)C(=O)CC=O
product: COC(=O)C(C)=O.[C-]#[O+]
barrier: 74 kcal/mol

reactant: COC(=O)C(=O)CC=O
product: C=O.O=C=C(O)CC=O
barrier: 79 kcal/mol